Computed reactions and their energies (gas phase, no zero-point energy; reactants and products apart)

# C=NSC=O.CO/C=C(/C)Br

| product | reaction energy (kcal/mol) | kind |
|---|---|---|
| C=C(Br)C(CNSC=O)OC | -18.6 ± 0.8 | addition |
| C=C(Br)C(OC)N(C)SC=O | -13.1 ± 0.8 | addition |
| C=NS[C@@H](O)[C@@H](OC)C(=C)Br | -7.3 ± 0.8 | addition |
| C=NSCOC(OC)C(=C)Br | -2.3 ± 0.8 | addition |
| C=NS[C@@H](OC)[C@](C)(Br)C=O | -19.3 ± 0.8 |  |

# O=C(F)C12CN1O2

| product | reaction energy (kcal/mol) | kind |
|---|---|---|
| C=NC(=O)C(=O)F | -70.0 ± 0.5 |  |

# C[SiH2][C@@H](C(C)C)[C@@H](C)F

| product | reaction energy (kcal/mol) | kind |
|---|---|---|
| C/C=C\C(C)C.C[SiH2]F | -20.9 ± 0.6 |  |
| C=CC([SiH2]C)C(C)C.F | 15.3 ± 0.6 | loss of hydrogen fluoride |
| C=[SiH2].CC(C)CC(C)F | 48.9 ± 0.6 |  |

# COC1(C)CCO1

| product | reaction energy (kcal/mol) | kind |
|---|---|---|
| C=C(C)OC.C=O | 15.1 ± 0.3 | retro-[2+2] cycloaddition |
| C=C.COC(C)=O | -9.1 ± 0.3 | retro-[2+2] cycloaddition |
| CO/C(C)=C\CO | 0.1 ± 0.3 |  |